Isomers by computed energy, kJ/mol (gas phase, no zero-point energy; best shapes found; ±3 kJ/mol)

isomer,energy
CCC/C(Cl)=N/C=C\O,0
CCCC(Cl)/N=C\C=O,57
CC/C=C(/Cl)N/C=C\O,67
CCC[C@]1(Cl)N=C[C@@H]1O,79
C[C@H]1C[C@]1(Cl)/N=C\CO,119

isomer,energy
CC/C(C)=C1\CCC1=O,0
C=C(CC)CCC=C=O,35
CCC1(C)CCC1=C=O,50
CC[C@]12CC[C@@]1(C=O)C2,56